Loss of formic acid, calculated barrier (electronic energies, gas phase; closed-shell steps only)

barrier in kcal/mol
CC=C=C(CC)OCO | CCC#CCC.O=CO | 45.9 ± 0.4
CC1=NC(OCO)CC1=O | CC1N=CCC1=O.O=CO | 49.1 ± 0.7
C[C@@H]1C(=O)[C@]1(C)OC=O | C=C1C(=O)C1C.O=CO | 57.4 ± 0.4
CC(=O)C(=S)C(O)O | CC(=O)C=S.O=CO | 69.5 ± 2.1